Calculated reactions (electronic energies, gas phase; ±3 kJ/mol)

C[BH2-][S+]=C=NCCC(=O)O
* CBS/C=N/CCC(=O)O, barrier 63 kJ/mol  ([1,3] hydrogen shift)
* BS/C(C)=N/CCC(=O)O, barrier 158 kJ/mol  ([1,3] shift of a group)
* C[BH2-][S+]=C=NCC.O=C=O, barrier 325 kJ/mol  (loss of carbon dioxide)
* C[BH2-]/[S+]=C1\N=CCC(O)O1, barrier 329 kJ/mol